Loss of ethane: 12 computed examples (gas phase, electronic energies; products apart; closed-shell steps only)

(reaction energy, barrier; kcal/mol)
- CCSC(F)(CN)CN → CC.NC[C@]1(F)S[C@H]1N: +15 ± 1, 81 ± 1
- CCC1=CP(CC)C1C → CC.CCC1=CP=C1C: +46 ± 1, 83 ± 1
- C/C=C/C[C@H](OCC)[C@H](C)N → C/C=C/CC(=O)C(C)N.CC: 0 ± 1, 86 ± 1
- CCC(P)COCF → CC.FCOCC=P: +23 ± 1, 89 ± 2
- CCC(O)CC1CC1 → CC.O=CCC1CC1: +14 ± 1, 90 ± 1
- CCC(O)C(O)=C(C)C → CC.CC(C)=C(O)C=O: +7 ± 1, 95 ± 1
- CC[C@]1(C)NCC[C@H]1C → CC.CC1=NCCC1C: +9 ± 1, 99 ± 1
- CCC(N)(CC)SC(C)[SiH3] → CC.CCC(=N)SC(C)[SiH3]: +12 ± 1, 101 ± 1
- CC[C@H](NC)N(N)[C@@H](S)CN → C/N=C/N(N)C(S)CN.CC: +6 ± 1, 107 ± 1
- CCC(N)C(=O)C(C)C → CC.CC(C)C(=O)C=N: +20 ± 1, 108 ± 1
- CCC(CCN)(NC)SNC → CC.CNS/C(=C\CN)NC: +20 ± 1, 108 ± 2
- C=C(N)CC(CC)CC → C=C(N)/C=C/CC.CC: +17 ± 1, 110 ± 1